Retro-[4+2] cycloaddition, calculated (gas phase, no zero-point energy; products apart; closed-shell steps only; ±3 kJ/mol)

barrier, reaction energy in kJ/mol
CCOC1=C=CN=CO1 → C#CC(=O)OCC.C#N: 104, -57
CC1CC=C(ON)ON1 → C=CC(=O)ON.CC=N: 86, -118
O=C1N=C=C(F)ON1 → N#CC(=O)F.N=C=O: 28, -408
CN1C=C=CCC1CO → C#CC=C.C/N=C\CO: 173, 71
C[C@]1(Cl)NCC=C[C@H]1N → C=C/C=C/N.CC(=N)Cl: 255, 115
COC1C=C(C)N(C)OC1=O → C/N=C(C)/C=C/OC.O=C=O: 73, -172